Computed reactant, transition state and product (gas phase, electronic energies; ±0.03 eV)

C=CCC(=O)CC(=O)S → C=CCC(=C)O.O=C=S

Start (Å)
O 2.1 -0.2 0.1
C 1.0 -0.2 -0.4
C -0.0 -1.4 -0.2
C -0.6 -1.5 1.2
O -1.8 -1.5 1.3
C 0.6 0.9 -1.4
C -0.6 1.7 -0.8
C -0.8 1.8 0.5
S 0.5 -1.5 2.6
H -0.8 -1.3 -0.9
H 0.5 -2.3 -0.4
H 0.3 0.4 -2.3
H 1.4 1.5 -1.5
H -1.2 2.2 -1.5
H -0.2 1.3 1.3
H -1.7 2.4 0.8
H 1.6 -1.3 1.9

Saddle point (Å), 1.11 eV above the start
O 2.0 -0.3 0.3
C 0.9 -0.4 -0.5
C -0.0 -1.4 -0.4
C -0.7 -1.4 1.4
O -1.9 -1.4 1.3
C 0.6 0.8 -1.3
C -0.6 1.6 -0.7
C -0.8 1.9 0.5
S 0.5 -1.6 2.5
H -0.9 -1.4 -1.0
H 0.4 -2.4 -0.2
H 0.4 0.5 -2.3
H 1.5 1.5 -1.2
H -1.3 1.9 -1.5
H -0.1 1.6 1.3
H -1.7 2.4 0.9
H 1.8 -1.0 1.0

Product (Å), -0.02 eV from the start
O 1.9 0.0 0.2
C 0.9 -0.3 -0.6
C 0.4 -1.6 -0.7
C -1.2 -1.6 2.2
O -2.2 -1.5 1.6
C 0.4 0.8 -1.5
C -0.4 1.8 -0.7
C -0.7 1.8 0.6
S 0.1 -1.6 3.1
H -0.4 -1.8 -1.4
H 0.8 -2.4 -0.1
H -0.2 0.4 -2.3
H 1.3 1.3 -1.9
H -0.8 2.7 -1.3
H -0.4 1.0 1.2
H -1.3 2.6 1.1
H 2.1 -0.7 0.8

Bond lengths, start to saddle to product (Å; atoms in order): C3–C4 1.52, 1.88, 3.37; S9–H17 1.34, 2.05, 3.20; O1–H17 2.13, 1.01, 0.96